Calculated reaction path (electronic energies, gas phase; ±0.7 kcal/mol)

CC1=C(C)C(F)CCC1 → CC1=CCCC=C1C.F (loss of hydrogen fluoride)

Start (Å)
C -1.29 -1.39 1.48
C -0.47 -0.65 0.47
C -0.67 0.61 0.07
C -1.75 1.54 0.55
C 0.18 1.12 -1.06
F -0.33 0.58 -2.26
C 1.65 0.75 -0.97
C 1.91 -0.57 -0.23
C 0.66 -1.43 -0.16
H -2.05 -0.76 1.96
H -1.80 -2.23 1.01
H -0.65 -1.80 2.26
H -2.44 1.76 -0.27
H -1.32 2.49 0.87
H -2.33 1.14 1.37
H 0.07 2.20 -1.17
H 2.18 1.57 -0.47
H 2.02 0.71 -1.99
H 2.73 -1.11 -0.71
H 2.23 -0.36 0.79
H 0.37 -1.75 -1.17
H 0.86 -2.33 0.42

Saddle point (Å), 52.8 kcal/mol above the start
C -1.46 -1.35 1.27
C -0.39 -0.60 0.55
C -0.49 0.77 0.30
C -1.72 1.56 0.68
C 0.39 1.25 -0.64
F -0.17 -0.20 -2.30
C 1.77 0.76 -0.86
C 1.97 -0.61 -0.20
C 0.64 -1.33 -0.13
H -2.40 -0.81 1.32
H -1.61 -2.32 0.80
H -1.12 -1.54 2.29
H -2.59 1.25 0.10
H -1.56 2.62 0.49
H -1.96 1.45 1.73
H 0.11 2.16 -1.18
H 2.45 1.50 -0.43
H 1.95 0.73 -1.93
H 2.69 -1.20 -0.77
H 2.38 -0.49 0.81
H 0.18 -1.11 -1.23
H 0.69 -2.39 0.11

Product (Å), 0.9 kcal/mol from the start
C -1.62 -1.37 0.76
C -0.36 -0.62 0.42
C -0.39 0.86 0.42
C -1.54 1.57 1.07
C 0.61 1.53 -0.18
F -0.61 -1.28 -2.61
C 1.74 0.81 -0.86
C 2.05 -0.50 -0.15
C 0.79 -1.26 0.14
H -2.43 -1.12 0.07
H -1.45 -2.44 0.72
H -1.96 -1.11 1.77
H -2.49 1.32 0.58
H -1.41 2.65 1.00
H -1.63 1.30 2.12
H 0.57 2.61 -0.23
H 2.63 1.45 -0.89
H 1.46 0.61 -1.90
H 2.74 -1.10 -0.74
H 2.56 -0.28 0.80
H -0.31 -1.19 -1.73
H 0.83 -2.34 0.19

Bond lengths, start to saddle to product (Å; atoms in order): C5–F6 1.41, 2.28, 3.91; C9–H21 1.09, 1.21, 2.18; F6–H21 2.67, 1.45, 0.93


O=C(F)[C@H]1PC=C[C@H](F)[C@@H]1Cl → O[C@@]1(F)[C@H]2P=C[C@@H]1[C@H](F)[C@@H]2Cl

Start (Å)
O 2.35 -0.71 -0.73
C 1.78 0.32 -0.66
F 2.42 1.42 -0.21
C 0.35 0.67 -1.00
P -0.65 -0.72 -1.74
C -1.03 -1.60 -0.20
C -0.94 -1.10 1.03
C -0.36 0.23 1.37
F -1.05 0.77 2.45
C -0.35 1.24 0.24
Cl -2.00 1.74 -0.19
H 0.41 1.48 -1.74
H 0.45 -1.52 -2.12
H -1.45 -2.60 -0.33
H -1.26 -1.69 1.89
H 0.67 0.10 1.71
H 0.16 2.14 0.58

Saddle point (Å), 58.0 kcal/mol above the start
O -1.41 0.83 -1.86
C -1.21 0.02 -0.91
F -2.27 -0.25 -0.20
C -0.02 -0.90 -0.89
P 1.36 0.15 -1.66
C 1.17 1.32 -0.37
C 0.37 1.17 0.74
C 0.09 -0.12 1.45
F 0.91 -0.23 2.56
C 0.23 -1.35 0.54
Cl 1.82 -2.12 0.67
H -0.22 -1.75 -1.55
H -0.41 0.95 -2.22
H 1.61 2.30 -0.54
H 0.16 2.04 1.35
H -0.93 -0.11 1.85
H -0.48 -2.12 0.85

Product (Å), 7.6 kcal/mol from the start
O -1.45 0.96 -1.69
C -0.96 0.23 -0.62
F -2.08 -0.27 -0.01
C 0.03 -0.90 -0.92
P 1.57 0.03 -1.47
C 1.16 1.25 -0.38
C -0.09 0.99 0.40
C 0.20 -0.15 1.40
F 1.36 0.09 2.09
C 0.26 -1.43 0.50
Cl 1.77 -2.35 0.68
H -0.33 -1.65 -1.62
H -0.71 1.41 -2.10
H 1.78 2.12 -0.20
H -0.56 1.86 0.84
H -0.60 -0.25 2.13
H -0.54 -2.10 0.79

Bond lengths, start to saddle to product (Å; atoms in order): P5–H13 1.41, 2.02, 2.74; O1–H13 2.49, 1.06, 0.96; C2–C7 3.50, 2.56, 1.54